Lowest calculated barriers found (electronic energies, gas phase; reactants and products apart)

Start: CC(O)C(=O)Br.N#COC1OS1

| product | barrier (kcal/mol) | reaction energy (kcal/mol) | kind |
|---|---|---|---|
| C[C@H](OS[C@H](O)OC#N)C(=O)Br | 32.0 ± 2.2 | -31.1 ± 0.8 |  |
| C[C@H](O)C(=O)O[C@H](OC#N)SBr | 32.5 ± 2.2 | -45.7 ± 0.8 |  |
| C[C@H](OC(=N)O[C@H]1OS1)C(=O)Br | 46.7 ± 0.8 | -27.6 ± 0.8 | addition |

Start: C=C=C(CC)[C@]1(F)C[C@H]1C

| product | barrier (kcal/mol) | reaction energy (kcal/mol) | kind |
|---|---|---|---|
| C=C1C(CC)=C(F)CC1C | 49.1 ± 2.1 | -42.6 ± 0.7 | [1,3] shift of a group |
| C=C/C(CC)=C(/F)C(=C)C | 53.9 ± 2.1 | -23.1 ± 0.7 |  |
| C#C/C(CC)=C(/F)C(C)C | 55.3 ± 2.1 | -11.4 ± 0.7 |  |
| C#C/C(CC)=C1/CC1C.F | 71.5 ± 0.7 | +20.5 ± 0.7 | loss of hydrogen fluoride |
| C=C=C(CC)C1=CC1C.F | 71.5 ± 0.7 | +33.1 ± 0.7 | loss of hydrogen fluoride |
| C=C=C(CC)C(C)(F)C=C | 74.4 ± 0.7 | -8.9 ± 0.7 |  |